Lowest calculated barriers found (gas phase, electronic energies; relative to separate molecules; machine-learned potential, ±4 kJ/mol)

# CC1(OS)CC1.O=NC=C=NO
1. CC1(OSC(/C=N\O)=N\O)CC1; barrier 28 kJ/mol; reaction energy -237 kJ/mol  (addition)
2. C[C@@]1(OS)C[C@H]1C(/C=N\O)=N\O; barrier 132 kJ/mol; reaction energy -238 kJ/mol  (addition)